Lowest calculated barriers found (gas phase, no zero-point energy; products apart)

reactant: C=CCC(O)(/C=C/N)C(=C)C
product: C=C1CCCCC1(O)/C=C/N
barrier: 1.97 ± 0.03 eV
reaction energy: -0.91 ± 0.03 eV

reactant: C=CCC(O)(/C=C/N)C(=C)C
product: C=C1C[C@@H](C)C[C@]1(O)/C=C/N
barrier: 2.14 ± 0.03 eV
reaction energy: -0.76 ± 0.03 eV

reactant: C=CCC(O)(/C=C/N)C(=C)C
product: C=CC[C@@]1(O)[C@@H](C=N)C1(C)C
barrier: 2.27 ± 0.03 eV
reaction energy: 0.11 ± 0.03 eV

reactant: C=CCC(O)(/C=C/N)C(=C)C
product: C=CCC(=O)C(=C)C.C=CN
barrier: 2.94 ± 0.03 eV
reaction energy: 0.37 ± 0.03 eV

reactant: C=CCC(O)(/C=C/N)C(=C)C
product: C=C(C)C(=O)/C=C/N.C=CC
barrier: 3.49 ± 0.09 eV
reaction energy: 0.05 ± 0.03 eV